Calculated start, saddle point and product (gas phase, no zero-point energy; machine-learned potential, ±0.02 eV)

C=C/N=C(\C)CO → C=C(CO)/N=C\C ([1,5] hydrogen shift)

16
reactant, positions in Å
C -0.937 0.987 -2.098
C -0.104 -0.023 -1.843
N -0.073 -0.757 -0.649
C 0.217 -0.230 0.473
C 0.618 1.190 0.735
C 0.158 -1.140 1.671
O -0.293 -2.424 1.354
H -1.631 1.346 -1.352
H -0.961 1.441 -3.077
H 0.549 -0.414 -2.614
H -0.245 1.765 1.073
H 1.010 1.666 -0.160
H 1.364 1.223 1.528
H -0.498 -0.683 2.420
H 1.161 -1.182 2.113
H -0.400 -2.418 0.391

16
transition state, 1.78 eV above the reactant
C -0.291 1.297 -1.757
C -0.475 -0.099 -1.676
N -0.527 -0.811 -0.550
C -0.096 -0.250 0.582
C 0.164 1.125 0.769
C 0.353 -1.241 1.631
O 0.457 -2.551 1.143
H -1.024 1.950 -1.304
H 0.064 1.665 -2.714
H -0.365 -0.701 -2.572
H -0.644 1.836 0.677
H 0.480 1.407 -0.605
H 0.847 1.363 1.580
H -0.358 -1.206 2.464
H 1.320 -0.910 2.020
H 0.030 -2.525 0.274

16
product, 0.16 eV relative to the reactant
C 0.135 0.859 -1.860
C -0.933 -0.065 -1.362
N -1.138 -0.464 -0.170
C -0.323 -0.012 0.886
C -0.410 1.210 1.416
C 0.557 -1.090 1.448
O 1.404 -1.653 0.456
H -0.304 1.817 -2.140
H 0.583 0.438 -2.758
H -1.620 -0.453 -2.112
H -1.098 1.946 1.027
H 0.903 1.028 -1.110
H 0.188 1.470 2.277
H -0.065 -1.865 1.904
H 1.207 -0.670 2.211
H 0.848 -2.149 -0.148

Bond lengths, start to saddle to product (Å; atoms in order): C5–H12 1.09, 1.44, 2.85; C1–H12 2.83, 1.39, 1.09


COC[C@H]1N[C@@H]1C1CC1 → COCCC(=N)C1CC1

22
reactant, positions in Å
C -0.210 0.908 -0.081
N 0.563 0.723 -1.318
C 0.305 -0.427 -0.435
C 0.347 1.666 1.076
C 1.823 1.858 1.258
C 0.953 3.025 0.876
C -0.586 -1.474 -1.022
O -1.153 -2.223 0.031
C -1.991 -3.242 -0.459
H -1.259 1.097 -0.277
H 1.516 1.043 -1.184
H 1.134 -0.793 0.159
H -0.220 1.530 1.988
H 2.209 1.818 2.265
H 2.498 1.467 0.510
H 1.025 3.381 -0.142
H 0.767 3.788 1.616
H -1.367 -0.990 -1.618
H -0.015 -2.131 -1.688
H -2.799 -2.827 -1.071
H -2.417 -3.754 0.397
H -1.429 -3.958 -1.067

22
transition state, 2.75 eV above the reactant
C 0.038 0.830 -0.050
N 0.413 1.195 -1.388
C 0.040 -0.600 0.328
C 0.683 1.733 0.981
C 2.107 2.183 0.819
C 0.979 3.169 0.670
C -0.569 -1.618 -0.559
O -1.527 -2.352 0.183
C -2.131 -3.355 -0.601
H -1.044 1.084 -0.038
H 0.868 0.392 -1.829
H 0.310 -0.901 1.332
H 0.354 1.512 1.988
H 2.723 2.238 1.703
H 2.617 1.887 -0.085
H 0.755 3.510 -0.328
H 0.829 3.889 1.460
H -1.042 -1.127 -1.422
H 0.182 -2.313 -0.961
H -2.645 -2.925 -1.465
H -2.855 -3.863 0.030
H -1.392 -4.080 -0.956

22
product, -0.86 eV relative to the reactant
C 0.518 0.698 -0.030
N 0.934 0.831 -1.229
C -0.434 -0.357 0.475
C 0.990 1.652 1.005
C 2.399 2.188 0.898
C 1.247 3.084 0.598
C -0.917 -1.334 -0.568
O -1.815 -2.225 0.054
C -2.299 -3.185 -0.855
H -1.294 0.142 0.927
H 0.543 0.120 -1.841
H 0.054 -0.904 1.286
H 0.603 1.488 2.000
H 2.943 2.336 1.817
H 2.963 1.821 0.054
H 1.059 3.306 -0.441
H 0.994 3.854 1.311
H -1.422 -0.807 -1.389
H -0.075 -1.891 -0.998
H -2.830 -2.710 -1.686
H -2.986 -3.829 -0.314
H -1.483 -3.790 -1.261

Bond lengths, start to saddle to product (Å; atoms in order): C1–H10 1.08, 1.11, 2.12; N2–C3 1.47, 2.51, 2.49; C3–H10 2.19, 2.04, 1.09


CNCCOC(C)=O → CC(=O)N(C)CCO

19
reactant, positions in Å
C 0.880 -2.760 -0.347
N -0.090 -1.681 -0.454
C -0.218 -0.941 0.786
C -1.216 0.188 0.668
O -0.842 1.143 -0.336
C 0.107 2.020 0.029
C 0.454 2.958 -1.091
O 0.603 2.054 1.128
H 0.900 -3.327 -1.275
H 0.680 -3.450 0.482
H 1.871 -2.334 -0.193
H -0.990 -2.062 -0.714
H 0.758 -0.529 1.046
H -0.533 -1.572 1.632
H -1.322 0.695 1.624
H -2.187 -0.184 0.342
H 0.087 2.592 -2.042
H 0.006 3.927 -0.878
H 1.532 3.084 -1.117

19
transition state, 1.99 eV above the reactant
C 1.127 -1.562 -0.430
N 0.124 -0.556 -0.078
C -0.560 -0.712 1.225
C -1.660 0.403 1.107
O -1.651 0.835 -0.203
C 0.599 0.885 -0.168
C 0.704 1.400 -1.568
O 1.068 1.390 0.813
H 1.486 -1.377 -1.440
H 0.675 -2.548 -0.381
H 1.957 -1.504 0.271
H -0.759 -0.376 -0.674
H 0.147 -0.551 2.034
H -0.957 -1.726 1.259
H -1.402 1.206 1.809
H -2.627 -0.014 1.413
H -0.022 0.933 -2.226
H 0.522 2.469 -1.541
H 1.716 1.228 -1.938

19
product, -0.12 eV relative to the reactant
C 0.502 -1.360 -0.876
N 0.295 -0.248 0.031
C -0.475 -0.515 1.240
C -1.845 0.136 1.198
O -2.605 -0.312 0.084
C 0.962 0.939 -0.042
C 1.854 1.173 -1.239
O 0.830 1.790 0.825
H 0.922 -1.018 -1.815
H -0.454 -1.839 -1.082
H 1.175 -2.104 -0.443
H -2.255 0.125 -0.695
H 0.076 -0.148 2.105
H -0.592 -1.595 1.318
H -1.734 1.221 1.188
H -2.405 -0.148 2.087
H 1.292 1.124 -2.171
H 2.283 2.164 -1.133
H 2.655 0.436 -1.290

Changing bonds at start, saddle and product (Å; atoms numbered as listed): N2–H12 1.01, 1.08, 2.68; O5–C6 1.34, 2.25, 3.78; N2–C6 3.74, 1.52, 1.36; O5–H12 3.23, 1.58, 0.96